Computed reactions, easiest found (gas phase, electronic energies; products apart; from a machine-learned potential, ±0.7 kcal/mol)

From CCC[C@]1(F)O[C@@H]2C[C@@H]2S1
* CC/C=C1\O[C@@H]2C[C@@H]2S1.F, Ea = 51.8 kcal/mol, ΔE = +18.5 kcal/mol
* CCCC1(F)OC(C)=CS1, Ea = 63.1 kcal/mol, ΔE = -17.3 kcal/mol
* C=C1CSC(F)(CCC)O1, Ea = 65.5 kcal/mol, ΔE = -12.6 kcal/mol
* CCCC1(F)OC=C(C)S1, Ea = 70.4 kcal/mol, ΔE = -14.9 kcal/mol
* C=C1COC(F)(CCC)S1, Ea = 71.4 kcal/mol, ΔE = -11.0 kcal/mol
* CCCC(O)(F)SC1C=C1, Ea = 83.9 kcal/mol, ΔE = +34.2 kcal/mol
* CCCC(F)(S)OC1C=C1, Ea = 84.0 kcal/mol, ΔE = +40.8 kcal/mol